Calculated barriers (electronic energies, gas phase; ±3 kJ/mol)

C/C=N/C(C)C(=N)CC

| product | barrier (kJ/mol) |
|---|---|
| C/C=N/CC.CCC#N | 195 |
| C/C=[NH+]/[CH-]C.CCC#N | 232 |
| C/C=C1\N[C@@H](C)N[C@H]1C | 247 |
| C/C=N/C(C)/C(N)=C\C | 292 |
| C=CNC(C)C(=N)CC | 295 |